Calculated barriers (gas phase, no zero-point energy; ±9 kJ/mol)

reactant: CN[CH:1](N=[S:3])[F:2]
product: CN/[CH:1]=N/[S:3][F:2]
bonds: broken C1–F2; formed F2–S3
barrier: 134 kJ/mol

reactant: F[CH:3](N=[S:4])[NH:2][CH3:1]
product: F/[CH:3]=N/[SH:4].[CH2:1]=[NH:2]
bonds: broken C1–H5, N2–C3; formed S4–H5
barrier: 135 kJ/mol

reactant: CN[CH:1](F)[N:2]=S
product: CN/[C:1](F)=[NH+:2]\[S-]
bonds: broken C1–H3; formed N2–H3
barrier: 154 kJ/mol

reactant: CN[CH:1](N=S)[F:2]
product: CN[CH:1]=[N+]=S.[F-:2]
bonds: broken C1–F2
barrier: 185 kJ/mol

reactant: CN[CH:1](F)N=[S:2]
product: CN/[C:1](F)=N\[SH:2]
bonds: broken C1–H3; formed S2–H3
barrier: 240 kJ/mol